Substituent effects on [R]COC(=O)OC with hydroxylamine (addition), calculated (gas phase, no zero-point energy; relative to separate molecules; closed-shell steps only; lowest routes found; ±3 kJ/mol)

R = chloro: COC(=O)OCCl.NO → COC(O)(ON)OCCl

| R | barrier (kJ/mol) | reaction energy (kJ/mol) |
|---|---|---|
| bromo | 180 | 13 |
| methylsulfonyl | 176 | -1 |
| methoxymethyl | 174 | 23 |
| H | 172 | 14 |
| fluoromethyl | 173 | 13 |
| carboxy | 173 | 12 |
| allyl | 172 | 22 |
| oxiranyl | 173 | 14 |
| cyano | 174 | 4 |
| 2-hydroxyethyl | 174 | 27 |
| vinyl | 173 | 14 |
| chloro | 178 | 9 |
| difluoromethyl | 173 | 9 |
| trimethylsilyl | 175 | 15 |
| carbamoyl | 191 | 7 |